Addition: 25 computed examples (gas phase, electronic energies; relative to separate molecules; closed-shell steps only)

reaction energy in eV
BC.FC(F)(F)C1=CCC1>>CBC1(C(F)(F)F)CCC1  -1.76 ± 0.03
CC1=C(BS)C1.FC(S)C(=S)Cl>>C[C@@]1(S[C@H](Cl)[C@H](F)S)C=C1BS  -0.80 ± 0.04
C=P.N#CCC1=CCC1>>N#CCC1(CP)C=CC1  -1.04 ± 0.03
C=C=C(S)C=C.NC1(N)CCO1>>C=C[C-](S)C(=C)[NH2+]C1(N)CCO1  0.46 ± 0.04
C#CCC1=CCC1.C1=CCC=C1>>C#CC[C@@H]1CC[C@H]1C1C=CC=C1  -1.22 ± 0.02
OP1CCC1.S=NCN1CN1>>C1CP(OSNCN2CN2)C1  -1.23 ± 0.09
C#[N+][O-].CC(C)C1=CCC1>>[C-]#[N+]OC1(C(C)C)CCC1  -0.49 ± 0.03
FC(F)C1=CCC1.O=CO>>O=CO[C@@H]1CC[C@H]1C(F)F  -1.03 ± 0.03
C#N.C1=C(c2cccs2)CC1>>N=CC1CC=C1c1cccs1  -0.48 ± 0.03
CC(=O)O.FC(F)C1=CCC1>>CC(=O)OC1(C(F)F)CCC1  -0.92 ± 0.03
Br.COc1ccc(C2=CCC2)cc1>>COC1=CC=C(C2=CCC2)C(Br)C1  0.25 ± 0.04
C=C1CPC1C.O=C[SiH2]Cl>>CC1PC=C1COC[SiH2]Cl  -0.45 ± 0.03
FC(F)(F)C1=CCC1.O=CO>>O=COC1(C(F)(F)F)CCC1  -0.81 ± 0.03
C=CC=C.FCC1=CCC1>>C=C[C@@H](C)[C@@H]1CC=C1CF  -1.01 ± 0.03
C#CC1=CCC1.C=CC(=C)OC>>C#CC1(CCC(=C)OC)C=CC1  -0.85 ± 0.02
C=CN(C)C.CC1=CCC1>>CN(C)CCC1(C)C=CC1  -0.73 ± 0.03
C=CO.CC1=CCC1>>CC1=CCC1CCO  -0.91 ± 0.01
C=CO.[SiH3]C1=CCC1>>C[C@@H](O)[C@H]1CCC1=[SiH2]  -0.31 ± 0.02
C=CO.CC1=CCC1>>C=C1CCC1CCO  -0.90 ± 0.01
CCN1CC1=O.O=C1CSNS1>>CCN1CC1(O)OC1=CSNS1  0.61 ± 0.04
C1=CCC1.CNC>>CN(C)C1CCC1  -1.19 ± 0.02
[SiH3]C1=CCC1.c1ccncc1>>[SiH3]C1=CC[C@@H]1[C@H]1C=CC=NC1  0.33 ± 0.03
BO.C[Si](C)(C)C1=CCC1>>BOC1([Si](C)(C)C)CCC1  -0.68 ± 0.03
C=CC1=CCC1.O=CO>>C=C[C@@H]1CC[C@H]1OC=O  -0.69 ± 0.02
CC(=O)O.OC1=CCC1>>C[C@@H](O)O[C@]1(O)C=CC1  0.45 ± 0.02